Calculated reaction path (electronic energies, gas phase; ±0.6 kcal/mol)

C=C=C1SCN=C1N → C=CC1=[S+]CN=C1[NH-] ([1,4] hydrogen shift)

14
reactant, positions in Å
C 1.1 2.2 1.4
C 0.4 1.2 1.0
C -0.3 0.2 0.5
S -1.8 -0.5 1.2
C -1.8 -1.8 -0.2
N -0.6 -1.6 -1.0
C 0.1 -0.6 -0.6
N 1.3 -0.3 -1.2
H 1.9 2.1 2.2
H 0.9 3.2 1.0
H -2.7 -1.7 -0.7
H -1.7 -2.8 0.3
H 1.7 0.6 -1.1
H 1.5 -0.8 -2.1

14
transition state, 52 kcal/mol above the reactant
C 1.0 2.1 1.5
C 0.5 1.4 0.4
C -0.2 0.2 0.3
S -1.6 -0.4 1.1
C -1.5 -1.9 -0.1
N -0.5 -1.7 -1.0
C 0.2 -0.6 -0.9
N 1.1 -0.0 -1.5
H 0.8 1.7 2.5
H 1.5 3.0 1.4
H -2.5 -1.9 -0.5
H -1.4 -2.8 0.6
H 1.1 1.1 -0.8
H 1.6 -0.5 -2.3

14
product, +28 kcal/mol relative to the reactant
C 0.5 2.2 1.5
C 0.7 1.4 0.4
C 0.0 0.1 0.2
S -1.1 -0.5 1.2
C -1.3 -2.0 -0.0
N -0.4 -1.8 -1.1
C 0.3 -0.7 -1.0
N 1.2 -0.2 -1.8
H -0.2 1.9 2.3
H 1.1 3.1 1.6
H -2.4 -2.0 -0.3
H -1.1 -2.9 0.6
H 1.4 1.6 -0.3
H 1.4 -0.8 -2.6

Changing bonds at start, saddle and product (Å; atoms numbered as listed): N8-H13 1.00, 1.37, 2.32; C2-H13 2.55, 1.35, 1.08


CC(F)(CN)OCO → C=O.CC(O)(F)CN (loss of formaldehyde)

18
reactant, positions in Å
C 0.1 1.1 -1.9
C -0.2 0.3 -0.6
F -1.6 0.0 -0.5
C 0.1 1.2 0.6
N -0.5 0.6 1.9
O 0.5 -0.8 -0.6
C 0.4 -1.8 0.5
O 0.8 -3.0 -0.0
H -0.1 0.4 -2.7
H 1.1 1.4 -1.9
H -0.6 1.9 -2.0
H -0.3 2.2 0.4
H 1.1 1.3 0.8
H -0.2 1.2 2.7
H -1.5 0.6 1.8
H -0.7 -1.8 0.8
H 1.0 -1.5 1.3
H 0.2 -3.3 -0.7

18
transition state, 46 kcal/mol above the reactant
C 0.1 0.7 -2.0
C -0.2 0.3 -0.6
F -1.5 -0.2 -0.5
C -0.0 1.3 0.5
N -0.4 0.8 1.8
O 0.6 -0.8 -0.3
C 0.3 -2.1 0.8
O 0.3 -3.0 -0.1
H -0.1 -0.1 -2.7
H 1.1 1.1 -2.1
H -0.6 1.6 -2.2
H -0.6 2.2 0.2
H 1.0 1.6 0.5
H -0.1 1.5 2.5
H -1.4 0.7 1.9
H -0.7 -1.8 1.2
H 1.1 -2.0 1.5
H 0.5 -1.9 -0.8

18
product, +10 kcal/mol relative to the reactant
C 0.0 1.0 -2.1
C -0.1 0.4 -0.7
F -1.4 -0.1 -0.6
C 0.1 1.4 0.4
N -0.2 0.8 1.7
O 0.7 -0.7 -0.5
C 0.0 -2.6 1.4
O 0.1 -3.6 0.7
H -0.2 0.2 -2.8
H 1.0 1.4 -2.2
H -0.7 1.8 -2.2
H -0.5 2.3 0.2
H 1.2 1.6 0.4
H 0.0 1.4 2.4
H -1.2 0.6 1.7
H -0.9 -2.1 1.5
H 0.9 -2.2 1.9
H 0.6 -1.3 -1.2

Changing bonds at start, saddle and product (Å; atoms numbered as listed): O6-C7 1.43, 1.75, 2.78; O8-H18 0.96, 1.29, 3.04; O6-H18 2.44, 1.19, 0.96